Computed reactions and their energies (electronic energies, gas phase; reactants and products apart; from a machine-learned potential)

product, reaction energy (eV)

**O=C=C1CCC[C@H]2O[C@H]12**
O=C=C1CCCC(=O)C1	-2.97 ± 0.02
**c1nc2c(o1)NCNS2**
C=N.N=C1OC=NC1=S	+0.94 ± 0.03
C=Nc1ocnc1SN	+0.37 ± 0.03
C=NSc1ncoc1N	+0.21 ± 0.03
N=CNC1OC=NC1=S	-0.20 ± 0.03
**CC(=O)/C=C/C(C)S**
C/C(O)=C\[C@H]1S[C@H]1C	+0.34 ± 0.02
CC(=O)C[C@H]1S[C@@H]1C	-0.15 ± 0.02
CC(=O)C[C@H]1S[C@H]1C	-0.07 ± 0.02
C/C(O)=C/[C@H]1C[C@@H]1S	+0.76 ± 0.02
C=C(O)/C=C/C(C)S	+0.47 ± 0.02
**FPC1=NSS1.N#CO/C=C/N**
N#COCC(N)P(F)C1=NSS1	-1.27 ± 0.04
N#CO[C@H](C=N)[C@]1(PF)NSS1	-0.17 ± 0.04
N#CO[C@H](C=N)[C@@]1(PF)NSS1	-0.25 ± 0.04